Calculated barriers (electronic energies, gas phase; relative to separate molecules; closed-shell steps only)

{
  "reactant": "F[C@]1(Cl)CCCS[C@@H]1Br",
  "reactions_ev": [
    {
      "product": "Cl.FC1=C(Br)SCCC1",
      "barrier": 2.74,
      "error": 0.03,
      "type": "loss of hydrogen chloride"
    }
  ]
}

* * *

{
  "reactant": "O=C1N=C2SC2(O)OC1=O",
  "reactions_ev": [
    {
      "product": "N#CC(O)=S.O=C=O.[C-]#[O+]",
      "barrier": 1.56,
      "error": 0.03
    },
    {
      "product": "O=C(O)C(=O)/N=C1/SC1=O",
      "barrier": 1.62,
      "error": 0.03
    }
  ]
}

* * *

{
  "reactant": "CC1=C(Br)[C@H](C)[C@H]1C",
  "reactions_ev": [
    {
      "product": "C/C=C(Br)/C(C)=C/C",
      "barrier": 1.47,
      "error": 0.02,
      "type": "ring opening"
    },
    {
      "product": "C.CC1=CC(Br)=C1C",
      "barrier": 4.27,
      "error": 0.09,
      "type": "loss of methane"
    }
  ]
}

* * *

{
  "reactant": "C[C@H](F)[C@@H]1C[C@@H]2[SiH2][C@]12O",
  "reactions_ev": [
    {
      "product": "C[C@H](F)[C@@H]1CC([SiH3])=C1O",
      "barrier": 2.31,
      "error": 0.09
    },
    {
      "product": "C[C@H](F)[C@@H]1CC=C1[SiH2]O",
      "barrier": 2.63,
      "error": 0.09
    },
    {
      "product": "C[C@H](F)[C@@H]1CC[SiH2]C1=O",
      "barrier": 2.7,
      "error": 0.03
    }
  ]
}

* * *

{
  "reactant": "C=NOC(=O)C#CCC",
  "reactions_ev": [
    {
      "product": "C#N.CCC#CC(=O)O",
      "barrier": 1.5,
      "error": 0.03,
      "type": "loss of hydrogen cyanide"
    },
    {
      "product": "C=NOC(O)=C=C=CC",
      "barrier": 2.7,
      "error": 0.03,
      "type": "[1,5] hydrogen shift"
    },
    {
      "product": "C=NO.CC=C=C=C=O",
      "barrier": 3.31,
      "error": 0.03
    },
    {
      "product": "CCC1=C=C(O)ON=C1",
      "barrier": 3.86,
      "error": 0.03
    }
  ]
}

* * *

{
  "reactant": "C=C(C)N(OP)C(=C)N",
  "reactions_ev": [
    {
      "product": "C=C(C)N([PH2]=O)C(=C)N",
      "barrier": 0.97,
      "error": 0.09,
      "type": "[1,2] shift of a group"
    },
    {
      "product": "C=C(C)N(OP)C(C)=N",
      "barrier": 2.59,
      "error": 0.03,
      "type": "[1,3] hydrogen shift"
    }
  ]
}

* * *

{
  "reactant": "C/C=C(/Cl)CO.C=CC(N)(N)O",
  "reactions_ev": [
    {
      "product": "CC(CCC(N)(N)O)/C(Cl)=C/O",
      "barrier": 1.54,
      "error": 0.04,
      "type": "addition"
    },
    {
      "product": "C=CC(Cl)(CO)CCC(N)(N)O",
      "barrier": 1.63,
      "error": 0.04,
      "type": "addition"
    }
  ]
}

* * *

{
  "reactant": "C=C1COC=N1.C=CCC(N)=O",
  "reactions_ev": [
    {
      "product": "C=CCC(N)(O)Cc1cocn1",
      "barrier": 1.48,
      "error": 0.04,
      "type": "addition"
    },
    {
      "product": "NC(=O)C[C@H]1CCC2=N[C@@H]1OC2",
      "barrier": 1.72,
      "error": 0.04,
      "type": "[4+2] cycloaddition"
    },
    {
      "product": "NC(=O)C[C@H]1CC2=N[C@H](C1)OC2",
      "barrier": 1.78,
      "error": 0.04,
      "type": "[4+2] cycloaddition"
    },
    {
      "product": "C=CC[C@]1(N)CC2=N[C@H](OC2)O1",
      "barrier": 2.45,
      "error": 0.04,
      "type": "[4+2] cycloaddition"
    },
    {
      "product": "C=CC[C@]1(N)OCC2=N[C@H]1OC2",
      "barrier": 2.71,
      "error": 0.04,
      "type": "[4+2] cycloaddition"
    }
  ]
}